Calculated relative energies of isomers, kcal/mol (gas phase, no zero-point energy; best shapes found; ±0.5 kcal/mol)

| isomer | energy |
|---|---|
| CC(=[OH+])CSCCl | 0.0 |
| C/[S+]=C(\C)OCCl | 3.8 |
| CC(=O)[S+](C)CCl | 4.4 |
| CO/C(C)=[S+]/CCl | 5.8 |